Substituent effects on [R]N1C=CNC=C1 ([1,2] hydrogen shift), calculated (gas phase, electronic energies; closed-shell steps only; lowest routes found)

R = dimethylphosphino: CP(C)N1C=CNC=C1 → CP(C)[N+]1=CCN=C[CH-]1

| R | barrier (kJ/mol) | reaction energy (kJ/mol) |
|---|---|---|
| 2-oxopropyl | 318 ± 9 | 47 ± 3 |
| 2-furyl | 315 ± 9 | 69 ± 3 |
| acetyl | 313 ± 10 | 112 ± 5 |
| carboxymethyl | 317 ± 9 | 56 ± 3 |
| hydroxymethyl | 311 ± 9 | 55 ± 3 |
| 2-thienyl | 317 ± 9 | 62 ± 3 |
| chloromethyl | 316 ± 9 | 83 ± 2 |
| H | 316 ± 9 | 56 ± 2 |
| dihydroxyboryl | 318 ± 9 | 101 ± 3 |
| formyl | 311 ± 10 | 115 ± 6 |
| 4-methoxyphenyl | 314 ± 9 | 49 ± 4 |
| vinyl | 315 ± 9 | 71 ± 2 |
| ethyl | 313 ± 9 | 44 ± 2 |
| methyl | 313 ± 9 | 46 ± 2 |
| 4-pyridyl | 317 ± 9 | 78 ± 4 |
| cyanomethyl | 319 ± 9 | 70 ± 3 |
| cyclopropyl | 315 ± 9 | 55 ± 3 |
| dimethylphosphino | 315 ± 9 | 63 ± 3 |
| phenyl | 314 ± 9 | 58 ± 4 |
| 4-cyanophenyl | 317 ± 9 | 76 ± 4 |
| propargyl | 315 ± 9 | 58 ± 3 |
| methoxymethyl | 315 ± 9 | 51 ± 3 |
| cyano | 314 ± 9 | 105 ± 3 |